Loss of hydrogen: 6 computed examples (electronic energies, gas phase; products apart; closed-shell steps only; ±0.5 kcal/mol)

(barrier, reaction energy; kcal/mol)
[BH3-][O+]1CC1OC | CO[C@@H]1[C@H]2[BH2-][O+]21.[H][H] | 63.4 | +24.0
CO/C(Cl)=C(\F)CO | CO/C(Cl)=C(\F)C=O.[H][H] | 95.7 | +24.8
OCCOCC(F)=S | O=CCOCC(F)=S.[H][H] | 95.7 | +29.7
C/C(=C\O)C(C)(C)S | C=C(C=O)C(C)(C)S.[H][H] | 65.3 | +26.1
[BH3-][SH+]CCOC | BSCCOC.[H][H] | 23.8 | +0.3
NC[SiH](F)CCl | F[Si]1(CCl)CN1.[H][H] | 75.1 | +36.3